Easiest reactions found, calculated (gas phase, electronic energies; reactants and products apart; closed-shell steps only; from a machine-learned potential, ±0.8 kcal/mol)

# COC(=O)ON.C[C@H]1CC[C@@H]1P
* COC=O.C[C@H]1CC[C@@H]1PON, barrier 67.2 kcal/mol, ΔE -1.9 kcal/mol
* CO.C[C@H]1CC[C@@H]1PC(=O)ON, barrier 71.4 kcal/mol, ΔE 4.3 kcal/mol
* COP[C@H]1CC[C@@H]1C.NOC=O, barrier 75.8 kcal/mol, ΔE -0.2 kcal/mol